Computed reactant, transition state and product (gas phase, electronic energies; ±0.5 kcal/mol)

N=C([O-])CB(O)O → NC(=O)CB([O-])O ([1,5] hydrogen shift)

12
reactant, positions in Å
C 0.8 -0.4 0.2
C 0.7 -0.2 -1.3
O 1.6 -0.5 -2.0
N -0.4 0.5 -1.7
B -0.4 0.1 1.1
O -1.5 0.7 0.6
O -0.4 -0.1 2.5
H 0.9 -1.5 0.4
H 1.7 0.0 0.6
H -0.4 0.6 -2.7
H -1.3 0.7 -0.5
H -1.2 0.3 2.8

12
transition state, 0 kcal/mol above the reactant
C 0.8 -0.4 0.2
C 0.7 -0.2 -1.3
O 1.6 -0.5 -2.0
N -0.4 0.5 -1.7
B -0.5 0.1 1.1
O -1.5 0.7 0.5
O -0.4 -0.1 2.5
H 0.9 -1.5 0.4
H 1.7 0.0 0.6
H -0.5 0.6 -2.7
H -1.2 0.7 -0.6
H -1.2 0.3 2.8

12
product, -4 kcal/mol relative to the reactant
C 0.7 -0.4 0.2
C 0.7 -0.2 -1.3
O 1.6 -0.5 -2.0
N -0.4 0.4 -1.7
B -0.5 0.2 1.1
O -1.6 0.8 0.6
O -0.3 -0.1 2.5
H 0.9 -1.5 0.4
H 1.7 0.1 0.6
H -0.5 0.6 -2.7
H -1.1 0.7 -1.0
H -1.1 0.2 2.9

Changing bonds at start, saddle and product (Å; atoms numbered as listed): O6–H11 1.04, 1.15, 1.67; N4–H11 1.54, 1.34, 1.04


C=C(C)OC(C)(C)OC → C=C(C)OC.CC(C)=O (loss of acetone)

23
reactant, positions in Å
C -0.8 1.9 0.5
C -1.2 0.9 -0.2
C -2.6 0.8 -0.9
O -0.6 -0.3 -0.4
C 0.8 -0.4 -0.2
C 1.6 0.5 -1.0
C 1.1 -1.9 -0.5
O 1.2 -0.1 1.1
C 0.5 -0.9 2.1
H -1.5 2.8 0.6
H 0.1 1.9 1.0
H -3.1 1.7 -0.7
H -2.4 0.7 -2.0
H -3.1 -0.0 -0.5
H 1.4 1.5 -0.8
H 1.4 0.3 -2.1
H 2.7 0.3 -0.9
H 2.1 -2.2 -0.3
H 0.9 -2.1 -1.6
H 0.4 -2.6 0.0
H -0.6 -0.8 2.0
H 0.7 -0.4 3.1
H 0.8 -1.9 2.2

23
transition state, 44 kcal/mol above the reactant
C -0.9 2.1 0.3
C -1.5 0.9 0.0
C -2.5 0.8 -1.1
O -1.0 -0.2 0.5
C 1.2 -0.4 -0.0
C 1.4 0.8 -0.7
C 0.8 -1.7 -0.7
O 1.6 -0.4 1.2
C 1.2 -1.5 2.1
H -1.2 3.0 -0.1
H -0.3 2.2 1.2
H -2.9 1.7 -1.3
H -2.0 0.4 -2.0
H -3.3 0.1 -0.8
H 0.3 1.5 -0.4
H 1.4 0.7 -1.8
H 2.2 1.4 -0.3
H 1.7 -2.3 -0.8
H 0.4 -1.5 -1.6
H 0.1 -2.3 -0.1
H 0.1 -1.5 2.1
H 1.6 -1.2 3.1
H 1.6 -2.4 1.8

23
product, +4 kcal/mol relative to the reactant
C -0.9 1.8 1.0
C -1.6 0.7 0.3
C -2.2 1.0 -1.0
O -1.8 -0.4 0.9
C 1.3 -0.6 -0.5
C 1.5 0.3 -1.5
C 0.8 -2.0 -0.7
O 1.7 -0.2 0.7
C 1.4 -1.1 1.8
H -1.5 2.7 1.1
H -0.5 1.5 2.0
H -2.8 1.9 -1.0
H -1.4 1.2 -1.7
H -2.8 0.1 -1.4
H -0.1 2.1 0.4
H 1.2 0.1 -2.5
H 1.9 1.3 -1.3
H 1.5 -2.7 -0.5
H 0.5 -2.1 -1.8
H -0.1 -2.1 -0.1
H 0.3 -1.2 1.9
H 1.8 -0.6 2.7
H 1.8 -2.1 1.7

Changing bonds at start, saddle and product (Å; atoms numbered as listed): O4–C5 1.43, 2.30, 3.37; C6–H15 1.09, 1.29, 3.01; C1–H15 2.64, 1.54, 1.09


C=C/C=C\C#[N+]COC → C=C/C=C\C=[N+]=C.C=O (loss of formaldehyde)

19
reactant, positions in Å
C -0.5 1.6 -0.8
C -1.5 2.0 -0.1
C -2.3 1.3 0.9
C -3.4 1.8 1.5
C 0.0 0.3 -0.6
N 0.4 -0.8 -0.5
H 0.1 2.2 -1.5
H -1.9 3.0 -0.3
H -2.0 0.3 1.1
H -3.9 1.3 2.2
H -3.7 2.8 1.3
C 1.0 -2.2 -0.4
O 2.1 -2.3 -1.2
C 3.3 -1.7 -0.6
H 1.2 -2.4 0.7
H 0.2 -2.8 -0.8
H 4.1 -2.0 -1.3
H 3.2 -0.6 -0.6
H 3.5 -2.1 0.4

19
transition state, 31 kcal/mol above the reactant
C 0.1 1.3 -0.7
C -0.9 1.8 -0.0
C -1.9 1.1 0.8
C -2.8 1.8 1.5
C 0.5 -0.0 -0.7
N -0.1 -1.1 -0.4
H 0.8 2.0 -1.2
H -1.1 2.9 -0.1
H -1.8 0.1 0.9
H -3.5 1.3 2.1
H -3.0 2.9 1.4
C 0.5 -2.4 -0.3
O 1.8 -2.3 -1.0
C 2.6 -1.4 -0.7
H 0.8 -2.6 0.7
H -0.0 -3.2 -0.8
H 3.4 -1.2 -1.4
H 1.7 -0.2 -1.0
H 2.7 -1.2 0.4

19
product, +13 kcal/mol relative to the reactant
C -0.4 2.0 -0.7
C -1.6 2.0 -0.2
C -2.3 1.0 0.5
C -3.6 1.2 0.9
C 0.6 1.0 -0.7
N 0.5 -0.1 -0.1
H -0.1 2.9 -1.3
H -2.2 2.9 -0.4
H -1.8 0.0 0.7
H -4.1 0.4 1.5
H -4.1 2.1 0.8
C 0.6 -1.3 0.4
O 2.9 -2.4 -0.3
C 3.9 -3.0 -0.5
H 1.0 -1.4 1.4
H 0.3 -2.1 -0.2
H 4.2 -3.3 -1.5
H 1.6 1.2 -1.2
H 4.5 -3.4 0.3

Bond lengths, start to saddle to product (Å; atoms in order): C12–O13 1.35, 1.46, 2.62; C14–H18 1.09, 1.58, 4.85; C5–H18 3.31, 1.19, 1.09